Calculated reactions and barriers (gas phase, electronic energies; reactants and products apart; closed-shell steps only; machine-learned potential)

reactant: C=C[CH:4]=[CH2:3].C[C:2]#C[CH2:1]F
product: C=C[CH:4]([C:2](C)=C=[CH:1]F)[CH3:3]
bonds: broken C1–H5; formed C2–C4, H5–C3
reaction energy: -20.8 ± 0.6 kcal/mol
barrier: 35.4 ± 0.6 kcal/mol

reactant: C=C[CH:4]=[CH2:3].FC[C:1]#C[CH3:2]
product: C=C[CH:4]([C:1](=C=[CH2:2])CF)[CH3:3]
bonds: broken C2–H5; formed C1–C4, H5–C3
reaction energy: -22.6 ± 0.6 kcal/mol
barrier: 36.3 ± 0.7 kcal/mol

---

reactant: C(C=[CH2:4])=[CH2:3].FC[CH:1]=[O:2]
product: FC[CH:1]1[O:2][CH2:4]C=C[CH2:3]1
bonds: formed C1–C3, O2–C4
reaction energy: -27.4 ± 0.6 kcal/mol
barrier: 25.5 ± 0.6 kcal/mol

reactant: C(C=[CH2:3])=[CH2:2].O=[CH:1]CF
product: O=[C:1](CF)[CH2:2]/C=C\[CH3:3]
bonds: broken C1–H4; formed C1–C2, H4–C3
reaction energy: -28.4 ± 0.6 kcal/mol
barrier: 37.4 ± 0.6 kcal/mol

reactant: C=[CH:4]C=[CH2:3].FC[CH:1]=[O:2]
product: C=[C:4]=C[CH2:3][CH:1](CF)[OH:2]
bonds: broken C4–H5; formed C1–C3, O2–H5
reaction energy: -4.8 ± 0.6 kcal/mol
barrier: 38.5 ± 0.6 kcal/mol

reactant: C=C[CH:4]=[CH2:3].F[CH2:1]C=[O:2]
product: C=C[CH:4]([O:2]/C=[CH:1]/F)[CH3:3]
bonds: broken C1–H5; formed O2–C4, H5–C3
reaction energy: -3.2 ± 0.6 kcal/mol
barrier: 39.4 ± 0.6 kcal/mol

reactant: C=C[CH:4]=[CH2:3].F[CH2:1]C=[O:2]
product: C=C[CH2:4][CH2:3][O:2]/C=[CH:1]/F
bonds: broken C1–H5; formed O2–C3, H5–C4
reaction energy: -2.6 ± 0.6 kcal/mol
barrier: 44.3 ± 0.6 kcal/mol

reactant: C=[CH:4]C=[CH2:3].FC[CH:1]=[O:2]
product: C=[C:4]=C[CH2:3][O:2][CH2:1]CF
bonds: broken C4–H5; formed C1–H5, O2–C3
reaction energy: 7.7 ± 0.6 kcal/mol
barrier: 52.1 ± 0.6 kcal/mol

---

reactant: C(C=[CH2:3])=[CH2:2].C[Si](C)(CF)[CH3:1]
product: C[Si](C)(CF)[CH2:1][CH2:2]/C=C\[CH3:3]
bonds: broken C1–H4; formed C1–C2, H4–C3
reaction energy: -18.1 ± 0.7 kcal/mol
barrier: 55.6 ± 2.1 kcal/mol

reactant: C=CC=[CH2:3].C[Si:2](C)(C)[CH2:1]F
product: C=C/C=[CH:3]\[Si:2](C)(C)C.F[CH3:1]
bonds: broken C1–Si2, C3–H4; formed C1–H4, Si2–C3
reaction energy: -3.6 ± 0.7 kcal/mol
barrier: 79.8 ± 0.7 kcal/mol

---

reactant: C(C=[CH2:3])=[CH2:2].FCC[NH2:1]
product: FCC[NH:1][CH2:3]/C=C\[CH3:2]
bonds: broken N1–H4; formed N1–C3, H4–C2
reaction energy: -15.1 ± 0.6 kcal/mol
barrier: 38.8 ± 0.6 kcal/mol

reactant: C=C[CH:3]=[CH2:2].FCC[NH2:1]
product: C=C[CH2:3][CH2:2][NH:1]CCF
bonds: broken N1–H4; formed N1–C2, H4–C3
reaction energy: -12.7 ± 0.6 kcal/mol
barrier: 51.0 ± 0.6 kcal/mol

reactant: C=C[CH:3]=[CH2:2].FCC[NH2:1]
product: C=C[CH:3]([NH:1]CCF)[CH3:2]
bonds: broken N1–H4; formed N1–C3, H4–C2
reaction energy: -16.1 ± 0.6 kcal/mol
barrier: 54.7 ± 0.6 kcal/mol

reactant: C=C[CH:3]=[CH2:2].NC[CH2:1]F
product: C=C[C@H:3]([C@H:1](F)CN)[CH3:2]
bonds: broken C1–H4; formed C1–C3, H4–C2
reaction energy: -23.4 ± 0.6 kcal/mol
barrier: 95.1 ± 0.6 kcal/mol

---

reactant: C(C=[CH2:3])=[CH2:2].FC(F)(F)[CH2:1]F
product: FC(F)(F)[CH:1](F)[CH2:2]/C=C\[CH3:3]
bonds: broken C1–H4; formed C1–C2, H4–C3
reaction energy: -24.8 ± 0.7 kcal/mol
barrier: 56.2 ± 0.7 kcal/mol

reactant: C=C[CH:4]=[CH2:3].FC(F)(F)[CH2:1][F:2]
product: C=C[CH:4]([F:2])[CH2:3][CH2:1]C(F)(F)F
bonds: broken C1–F2; formed C1–C3, F2–C4
reaction energy: -28.8 ± 0.7 kcal/mol
barrier: 84.5 ± 0.7 kcal/mol

reactant: C=C[CH:3]=[CH2:2].FC(F)(F)[CH2:1]F
product: C=C[CH2:3][CH2:2][CH:1](F)C(F)(F)F
bonds: broken C1–H4; formed C1–C2, H4–C3
reaction energy: -23.8 ± 0.7 kcal/mol
barrier: 87.2 ± 0.8 kcal/mol

reactant: C=C[CH:4]=[CH2:3].FC[C:1](F)(F)[F:2]
product: C=C[CH:4]([F:2])[CH2:3][C:1](F)(F)CF
bonds: broken C1–F2; formed C1–C3, F2–C4
reaction energy: -14.1 ± 0.7 kcal/mol
barrier: 102.2 ± 0.7 kcal/mol

---

reactant: C(C=[CH2:3])=[CH2:2].F[CH3:1]
product: F[CH2:1][CH2:2]/C=C\[CH3:3]
bonds: broken C1–H4; formed C1–C2, H4–C3
reaction energy: -23.8 ± 0.4 kcal/mol
barrier: 57.5 ± 2.0 kcal/mol

reactant: C=C[CH:3]=[CH2:2].F[CH3:1]
product: C=C[CH2:3][CH2:2][CH2:1]F
bonds: broken C1–H4; formed C1–C2, H4–C3
reaction energy: -23.0 ± 0.4 kcal/mol
barrier: 71.5 ± 0.4 kcal/mol

reactant: C=C[CH:4]=[CH2:3].[CH3:1][F:2]
product: C=C[CH:4]([CH3:1])[CH2:3][F:2]
bonds: broken C1–F2; formed C1–C4, F2–C3
reaction energy: -23.7 ± 0.4 kcal/mol
barrier: 74.8 ± 0.4 kcal/mol

reactant: C=C[CH:4]=[CH2:3].[CH3:1][F:2]
product: C=C[CH:4]([F:2])[CH2:3][CH3:1]
bonds: broken C1–F2; formed C1–C3, F2–C4
reaction energy: -25.4 ± 0.4 kcal/mol
barrier: 81.1 ± 0.4 kcal/mol

reactant: C=C[CH:3]=C.[CH3:1][F:2]
product: C=C[C:3](=C)[CH3:1].[FH:2]
bonds: broken C1–F2, C3–H4; formed C1–C3, F2–H4
reaction energy: -16.6 ± 0.4 kcal/mol
barrier: 89.7 ± 0.5 kcal/mol